[1,3] hydrogen shift, calculated (electronic energies, gas phase; closed-shell steps only; from a machine-learned potential)

barrier in kcal/mol
CC(=O)CC(=O)CCN | CC(=O)/C=C(\O)CCN | 61.4 ± 0.6
CCCCC/C=C(/C)O | CCCCCCC(C)=O | 63.7 ± 0.4
CC(C)CC(=O)CC(F)F | CC(C)C/C(O)=C/C(F)F | 68.8 ± 0.7
O=C(CCO)CC(=O)OO | O=C(/C=C(\O)CCO)OO | 69.1 ± 0.4
CC(=O)COC(F)(F)F | C=C(O)COC(F)(F)F | 70.4 ± 0.6
CC(=O)CCF | C/C(O)=C/CF | 67.0 ± 0.4
COCCC(C)=O | COC/C=C(/C)O | 69.2 ± 0.3
CP(C)CC(=O)CCCO | CP(C)/C=C(\O)CCCO | 69.2 ± 0.7
C=CC(N)=C=CC | C=C/C=C(/N)C=C | 68.8 ± 0.5
C=C(NC)C(C)=O | C/N=C(/C)C(C)=O | 67.9 ± 0.5
C=CC(N)=C=CC | C=CC(=N)/C=C\C | 54.4 ± 0.5
O=NOCC(=O)CBr | O=NO/C=C(/O)CBr | 68.8 ± 0.6
NCCC(=O)Cc1cccs1 | NCC/C(O)=C\c1cccs1 | 65.0 ± 0.8
CC(=O)CCC(=O)CS | CC(=O)CC/C(O)=C/S | 69.7 ± 0.6
C#C[C@@]1(C)N=C(O)[C@@H](C)O1 | C#C[C@@]1(C)NC(=O)[C@@H](C)O1 | 44.3 ± 0.7